Calculated reaction energies (electronic energies, gas phase; reactants and products apart; closed-shell steps only; machine-learned potential, ±0.02 eV)

# CC1=C(CO)B1.OCCC(S)Br

| product | reaction energy (eV) |
|---|---|
| C/C(BSC(Br)CCO)=C\CO | -1.90 |
| CC1=C(CO)C(CCO)[SH+][BH-]1Br | -2.70 |
| C/C(B[C@@H](O)C[C@@H](S)Br)=C\CO | -0.85 |
| C[C@@]1(OCC[C@@H](S)Br)B[C@H]1CO | 0.46 |
| C[C@@H](C1=[BH-][OH+]C1)[C@@H](O)C[C@@H](S)Br | -0.14 |

# C#CC(C)(C)C1=NC1

| product | reaction energy (eV) |
|---|---|
| CC(C)=C=CCC#N | -1.88 |

# CC/C(N)=C(\O)[SiH2]C

| product | reaction energy (eV) |
|---|---|
| CCC(=N)C(O)[SiH2]C | -0.17 |
| CC/C(N)=C\[SiH](C)O | -2.05 |
| CC/C(N)=C\O[SiH2]C | -0.97 |
| C.CCC(=N)C(O)=[SiH2] | 1.65 |
| C.C=C(N)C(=O)[SiH2]C | 0.33 |
| C/C=C(\[NH3+])[C-](O)[SiH2]C | 2.51 |